Computed reactions and their energies (gas phase, electronic energies; reactants and products apart; closed-shell steps only; ±3 kJ/mol)

Cc1oc2ncc(C)[c-]2[s+]1
1. C=C1OC2N=CC(C)=C2S1; energy change -2 kJ/mol
2. C=C1[OH+]c2[n-]cc(C)c2S1; energy change 244 kJ/mol
3. C=C1C=NC2OC(C)=[S+][C-]12; energy change 125 kJ/mol
4. CC=C=Nc1[c-][s+]c(C)o1; energy change 205 kJ/mol

CC1=C(CCl)SC1
1. C=C(C)C(=S)CCl; energy change -7 kJ/mol
2. C=C1CSC1=C.Cl; energy change 70 kJ/mol
3. C=C1SCC1(C)Cl; energy change -14 kJ/mol
4. C=C1SC=C1C.Cl; energy change 76 kJ/mol

COC#CC=S.O/C=C\C(F)=S
1. COC(=C=CS)C(C=O)C(F)=S; energy change -99 kJ/mol

CN(N)C#N.OC(=S)CBr
1. CN(N)C(=N)SC(=O)CBr; energy change -88 kJ/mol

C/C(=C/N)C1=CC1N
1. C/C(C=N)=C1/CC1N; energy change -27 kJ/mol
2. CC1=C2[CH-][C@H]2[NH2+][C@@H]1N; energy change 249 kJ/mol

FC#CC1NOC12C=C2
1. FC1=C=CNOC2=CC12; energy change -30 kJ/mol
2. FC#C[C@H]1NO[C@H]2C=C12; energy change 17 kJ/mol
3. ONC(C#CF)=C1C=C1; energy change -5 kJ/mol

C1#[N+][CH-]CO1.CN=C(O)O
1. C=C=N.CNC(=O)O.[C-]#[O+]; energy change -216 kJ/mol

CC1=C=C(S)SN(N)CC1
1. C/C(=C\C(=S)S)CCN=N; energy change -110 kJ/mol
2. CC(=C=C=S)CCN(N)S; energy change 27 kJ/mol
3. C=C(C#CS)CCN(N)S; energy change 50 kJ/mol
4. C/C(C#CS)=C/C[NH+](N)[S-]; energy change 65 kJ/mol